Computed reactions, easiest found (gas phase, no zero-point energy; products apart; closed-shell steps only; ±0.6 kcal/mol)

From C/C(ON)=C(\P)C(C)C

| product | reaction energy (kcal/mol) | barrier (kcal/mol) | kind |
|---|---|---|---|
| CC(C)[C@H](P)[C@@]1(C)NO1 | 0 | 75 |  |
| C=C=C(P)C(C)C.NO | +30 | 81 |  |